Loss of methanethiol: 6 computed examples (gas phase, no zero-point energy; products apart; closed-shell steps only; from a machine-learned potential)

barrier, reaction energy in kJ/mol
C/C=C(\C)CC(S)(Cl)SC → C/C=C(\C)CC(=S)Cl.CS: 156 ± 3, +61 ± 3
CSC(N)CC[SiH3] → CS.N=CCC[SiH3]: 199 ± 2, +83 ± 2
C=C[C@@H](C)[C@H](N)SC → C=CC(C)C=N.CS: 206 ± 2, +83 ± 2
CSC1CCCN(C#N)N1 → CS.N#CN1CCCC=N1: 236 ± 3, +55 ± 3
C=N/C(=C\C)CSC → C=CC(=C)N=C.CS: 300 ± 9, +95 ± 2
CS[C@@]1(C)C[C@]1(F)OC=O → C=C1CC1(F)OC=O.CS: 364 ± 3, +156 ± 3